Calculated reactions (gas phase, electronic energies; relative to separate molecules)

**CC#CC#CCC(S)CC**
- C=C=CC#CC.CCC=S: barrier 49.1 ± 0.7 kcal/mol
- CC#C/C=C1\CC(CC)S1: barrier 71.0 ± 0.8 kcal/mol
- CC#CC#CC.CCC=S: barrier 80.9 ± 0.7 kcal/mol

**C#CC(O)(O)O.CN1NNC1=O**
- C#CC(O)(O)OC(=O)N(C)NN: barrier 31.1 ± 0.8 kcal/mol

**NN1CC1(Cl)C(O)=S**
- NN1CC1(Cl)C(=O)S: barrier 30.2 ± 0.6 kcal/mol
- O[C@]1(S)NN2C[C@@]21Cl: barrier 41.7 ± 0.6 kcal/mol
- O=C=S.[NH3+]N1C[C-]1Cl: barrier 45.1 ± 0.6 kcal/mol

**NOC(=S)[C@H]1ON[C@@H]1O**
- NO/C([S-])=C/C(O)[NH+]=O: barrier 38.0 ± 2.1 kcal/mol
- N=CO.NOC(=S)C=O: barrier 40.1 ± 2.1 kcal/mol
- NOC(=S)C(C=O)ON: barrier 41.8 ± 0.7 kcal/mol
- NO/C(S)=C\ONC=O: barrier 44.0 ± 0.6 kcal/mol
- NOC(=S)C1C=NO1.O: barrier 62.2 ± 0.6 kcal/mol